Calculated reaction path (electronic energies, gas phase; from a machine-learned potential, ±2 kJ/mol)

C=C(O)C(N)C(C)=O → C/C(O)=C/N.C=C=O (loss of ketene)

Start (Å)
C -0.182 1.800 -1.648
C 0.030 1.339 -0.414
O 0.632 2.109 0.531
C -0.451 -0.019 0.037
N -1.497 0.006 1.064
C 0.687 -0.826 0.656
C 0.901 -2.222 0.166
O 1.358 -0.329 1.541
H -0.705 1.190 -2.368
H 0.149 2.785 -1.936
H 1.014 1.514 1.193
H -0.841 -0.548 -0.830
H -1.151 0.493 1.882
H -2.289 0.535 0.720
H -0.036 -2.773 0.244
H 1.682 -2.710 0.739
H 1.173 -2.191 -0.890

Saddle point (Å), 157 kJ/mol above the start
C 0.690 1.282 -1.475
C 0.164 1.324 -0.217
O 0.365 2.051 0.781
C -0.831 0.075 0.133
N -1.677 0.469 1.236
C 0.299 -0.742 0.522
C 0.891 -1.846 -0.265
O 0.870 -0.472 1.648
H 0.329 0.557 -2.188
H 1.344 2.070 -1.815
H 0.485 0.371 1.984
H -1.331 -0.288 -0.758
H -1.572 1.469 1.376
H -2.641 0.240 1.058
H 0.584 -2.787 0.200
H 1.976 -1.793 -0.245
H 0.531 -1.828 -1.288

Product (Å), 83 kJ/mol from the start
C 1.423 1.586 -1.531
C 0.729 2.201 -0.604
O 0.125 2.775 0.206
C -1.130 -0.245 0.375
N -1.588 0.525 1.492
C -0.072 -1.045 0.569
C 0.546 -1.925 -0.454
O 0.536 -1.109 1.777
H 1.305 0.525 -1.658
H 2.104 2.162 -2.133
H 0.021 -0.508 2.340
H -1.616 -0.197 -0.591
H -1.470 1.518 1.336
H -2.566 0.359 1.686
H 0.508 -2.963 -0.124
H 1.596 -1.666 -0.591
H 0.025 -1.838 -1.404

Bond lengths, start to saddle to product (Å; atoms in order): C2-C4 1.51, 1.63, 3.22; O3-H11 0.97, 2.07, 3.92; O8-H11 1.91, 0.99, 0.97